Calculated reaction path (gas phase, electronic energies; ±0.5 kcal/mol)

CC(=O)C(C)CC=O → C[C@H]1C=CO[C@@]1(C)O

Start (Å)
C 0.95 0.48 -1.57
C 0.16 -0.17 -0.43
C 1.01 -1.17 0.33
C 0.23 -1.88 1.40
O -0.94 -1.68 1.63
C -0.31 0.94 0.51
C -1.69 1.48 0.28
O 0.42 1.36 1.38
H 1.83 0.99 -1.17
H 1.28 -0.28 -2.28
H 0.35 1.21 -2.10
H -0.72 -0.67 -0.83
H 1.43 -1.92 -0.34
H 1.85 -0.67 0.82
H 0.79 -2.63 1.99
H -2.41 0.72 0.58
H -1.85 1.68 -0.78
H -1.84 2.39 0.86

Saddle point (Å), 42.8 kcal/mol above the start
C 0.83 0.31 -1.74
C 0.12 -0.37 -0.56
C 1.04 -1.21 0.30
C 0.28 -1.65 1.40
O -0.80 -1.07 1.66
C -0.32 0.65 0.46
C -1.60 1.38 0.42
O 0.64 1.08 1.17
H 1.68 0.90 -1.39
H 1.20 -0.45 -2.43
H 0.15 0.96 -2.28
H -0.75 -0.93 -0.91
H 1.87 -1.78 -0.09
H 1.31 0.12 1.01
H 0.65 -2.42 2.09
H -2.41 0.68 0.21
H -1.56 2.12 -0.38
H -1.78 1.89 1.36

Product (Å), +6.2 kcal/mol from the start
C 1.01 0.40 -1.57
C 0.14 -0.40 -0.62
C 0.83 -1.55 0.07
C 0.42 -1.58 1.34
O -0.44 -0.56 1.67
C -0.38 0.40 0.60
C -1.75 1.01 0.43
O 0.48 1.43 0.98
H 1.92 0.75 -1.09
H 1.30 -0.22 -2.42
H 0.48 1.27 -1.95
H -0.72 -0.78 -1.17
H 1.49 -2.26 -0.39
H 1.35 1.05 1.14
H 0.65 -2.27 2.13
H -2.47 0.24 0.18
H -1.72 1.75 -0.37
H -2.04 1.50 1.35

Changing bonds at start, saddle and product (Å; atoms numbered as listed): C3-H14 1.09, 1.54, 2.86; O5-C6 2.91, 2.16, 1.45; O8-H14 2.54, 1.18, 0.96


CCSC(F)=C=NC=S → C[C@H]1S[C@@]2(F)SC=N[C@@H]12

Start (Å)
C -1.09 1.58 0.99
C -0.87 1.98 -0.45
S 0.58 1.18 -1.20
C 0.03 -0.46 -1.29
F -0.81 -0.82 -2.29
C 0.45 -1.37 -0.44
N 0.77 -2.19 0.41
C 1.95 -2.92 0.50
S 3.40 -2.28 0.78
H -0.23 1.83 1.61
H -1.25 0.50 1.07
H -1.97 2.08 1.40
H -0.64 3.05 -0.53
H -1.74 1.78 -1.07
H 1.77 -3.99 0.45

Saddle point (Å), 38.5 kcal/mol above the start
C -0.24 1.15 1.35
C -0.56 1.35 -0.11
S 0.83 1.39 -1.26
C 0.68 -0.39 -1.48
F 0.82 -0.74 -2.80
C -0.71 -0.77 -0.98
N -0.67 -1.62 0.09
C 0.53 -2.07 0.33
S 1.88 -1.43 -0.54
H 0.29 2.02 1.73
H 0.40 0.28 1.51
H -1.15 1.01 1.92
H -1.22 2.19 -0.29
H -1.24 0.44 -0.60
H 0.71 -2.85 1.06

Product (Å), -43.1 kcal/mol from the start
C -0.05 1.18 1.40
C -0.45 1.13 -0.06
S 0.96 1.48 -1.21
C 0.69 -0.30 -1.46
F 0.60 -0.66 -2.77
C -0.64 -0.28 -0.68
N -0.75 -1.37 0.26
C 0.35 -1.99 0.36
S 1.76 -1.47 -0.58
H 0.22 2.19 1.67
H 0.80 0.53 1.60
H -0.88 0.86 2.03
H -1.29 1.79 -0.26
H -1.47 -0.29 -1.38
H 0.48 -2.83 1.03

Bond lengths, start to saddle to product (Å; atoms in order): C2-H14 1.09, 1.25, 2.20; C2-C6 3.60, 2.30, 1.55; C4-S9 4.36, 1.85, 1.81; C6-H14 3.88, 1.37, 1.09